Lowest calculated barriers found (gas phase, electronic energies; reactants and products apart; closed-shell steps only)

Reactant: C[C@]1(N)NCC[C@@]1(O)CCl
Product: CC(=N)C(O)(CCl)CCN
Reaction energy: 37 ± 3 kJ/mol
Barrier: 205 ± 3 kJ/mol

Reactant: C[C@]1(N)NCC[C@@]1(O)CCl
Product: C=C1NCCC1(O)CCl.N
Reaction energy: 68 ± 3 kJ/mol
Barrier: 288 ± 3 kJ/mol

Reactant: C[C@]1(N)NCC[C@@]1(O)CCl
Product: CC1(N)NCC/C1=C\Cl.O
Reaction energy: 68 ± 3 kJ/mol
Barrier: 306 ± 3 kJ/mol

Reactant: C[C@]1(N)NCC[C@@]1(O)CCl
Product: C[C@]1(N)[NH2+]C[CH-][C@@]1(O)CCl
Reaction energy: 256 ± 3 kJ/mol
Barrier: 311 ± 3 kJ/mol

Reactant: C[C@]1(N)NCC[C@@]1(O)CCl
Product: CC1(N)NCC=C1CCl.O
Reaction energy: 63 ± 3 kJ/mol
Barrier: 317 ± 3 kJ/mol

Reactant: C[C@]1(N)NCC[C@@]1(O)CCl
Product: C=C(N)C(O)(CCl)CCN
Reaction energy: 56 ± 3 kJ/mol
Barrier: 325 ± 3 kJ/mol

Reactant: C[C@]1(N)NCC[C@@]1(O)CCl
Product: CCNC(C)(N)C(=O)CCl
Reaction energy: 43 ± 3 kJ/mol
Barrier: 364 ± 3 kJ/mol

---

Reactant: N=C(O)CC(=O)O
Product: C=C(N)O.O=C=O
Reaction energy: 25 ± 2 kJ/mol
Barrier: 103 ± 2 kJ/mol

Reactant: N=C(O)CC(=O)O
Product: NC(=O)CC(=O)O
Reaction energy: -54 ± 2 kJ/mol
Barrier: 143 ± 2 kJ/mol

Reactant: N=C(O)CC(=O)O
Product: C=C(O)O.N=C=O
Reaction energy: 123 ± 2 kJ/mol
Barrier: 173 ± 2 kJ/mol

Reactant: N=C(O)CC(=O)O
Product: O=C1CC(O)(O)N1
Reaction energy: 70 ± 2 kJ/mol
Barrier: 217 ± 2 kJ/mol

Reactant: N=C(O)CC(=O)O
Product: N=C1CC(O)(O)O1
Reaction energy: 113 ± 2 kJ/mol
Barrier: 231 ± 2 kJ/mol

Reactant: N=C(O)CC(=O)O
Product: C=C(O)O.N#CO
Reaction energy: 226 ± 2 kJ/mol
Barrier: 254 ± 2 kJ/mol

Reactant: N=C(O)CC(=O)O
Product: N/C(O)=C\C(=O)O
Reaction energy: -10 ± 2 kJ/mol
Barrier: 266 ± 2 kJ/mol

Reactant: N=C(O)CC(=O)O
Product: N#CCC(=O)O.O
Reaction energy: 53 ± 2 kJ/mol
Barrier: 282 ± 2 kJ/mol

Reactant: N=C(O)CC(=O)O
Product: OC1=NC(O)(O)C1
Reaction energy: 128 ± 2 kJ/mol
Barrier: 313 ± 2 kJ/mol

Reactant: N=C(O)CC(=O)O
Product: CC(=N)O.O=C=O
Reaction energy: -30 ± 2 kJ/mol
Barrier: 323 ± 2 kJ/mol

Reactant: N=C(O)CC(=O)O
Product: CC(=O)O.N=C=O
Reaction energy: 10 ± 2 kJ/mol
Barrier: 355 ± 2 kJ/mol

---

Reactant: C=CC1NC1=C.FC1(S)CCN1
Product: C=C[C@H]1N[C@@H]1CN1CC[C@@]1(F)S
Reaction energy: -136 ± 4 kJ/mol
Barrier: 284 ± 4 kJ/mol

---

Reactant: CC(CCO)/N=C/CS
Product: C[C@H]1CCO[C@@H](CS)N1
Reaction energy: -42 ± 3 kJ/mol
Barrier: 236 ± 3 kJ/mol

Reactant: CC(CCO)/N=C/CS
Product: C[C@H]1CCO[C@H](CS)N1
Reaction energy: -32 ± 3 kJ/mol
Barrier: 236 ± 3 kJ/mol

Reactant: CC(CCO)/N=C/CS
Product: C/C=N/CCS.C=CO
Reaction energy: 96 ± 3 kJ/mol
Barrier: 250 ± 3 kJ/mol

Reactant: CC(CCO)/N=C/CS
Product: CC(CCO)N/C=C/S
Reaction energy: 25 ± 3 kJ/mol
Barrier: 282 ± 3 kJ/mol

Reactant: CC(CCO)/N=C/CS
Product: C=CC(C)/N=C/CS.O
Reaction energy: 69 ± 3 kJ/mol
Barrier: 312 ± 3 kJ/mol

Reactant: CC(CCO)/N=C/CS
Product: C=O.CC(C)/N=C/CS
Reaction energy: 86 ± 3 kJ/mol
Barrier: 398 ± 3 kJ/mol

---

Reactant: N=C(O)CF
Product: NC(=O)CF
Reaction energy: -51 ± 1 kJ/mol
Barrier: 149 ± 1 kJ/mol

Reactant: N=C(O)CF
Product: N#CCF.O
Reaction energy: 62 ± 1 kJ/mol
Barrier: 287 ± 2 kJ/mol

Reactant: N=C(O)CF
Product: F.OC1=NC1
Reaction energy: 181 ± 1 kJ/mol
Barrier: 323 ± 1 kJ/mol

Reactant: N=C(O)CF
Product: N/C(O)=C/F
Reaction energy: 63 ± 1 kJ/mol
Barrier: 373 ± 2 kJ/mol

Reactant: N=C(O)CF
Product: N=C=CF.O
Reaction energy: 188 ± 1 kJ/mol
Barrier: 374 ± 2 kJ/mol

Reactant: N=C(O)CF
Product: CF.N=C=O
Reaction energy: 22 ± 1 kJ/mol
Barrier: 379 ± 2 kJ/mol

Reactant: N=C(O)CF
Product: N=C(F)CO
Reaction energy: 18 ± 2 kJ/mol
Barrier: 387 ± 1 kJ/mol

---

Reactant: CB/N=C(N)\C(Cl)=C\C
Product: CBNC(=N)/C(Cl)=C/C
Reaction energy: -19 ± 3 kJ/mol
Barrier: 175 ± 3 kJ/mol

Reactant: CB/N=C(N)\C(Cl)=C\C
Product: CB1NC(N)=C(Cl)C1C
Reaction energy: -92 ± 3 kJ/mol
Barrier: 199 ± 3 kJ/mol

Reactant: CB/N=C(N)\C(Cl)=C\C
Product: B=N/C(N)=C(/Cl)C(C)C
Reaction energy: 38 ± 3 kJ/mol
Barrier: 237 ± 3 kJ/mol

Reactant: CB/N=C(N)\C(Cl)=C\C
Product: C/C=C/C(N)=N\B(C)Cl
Reaction energy: -153 ± 3 kJ/mol
Barrier: 253 ± 3 kJ/mol

Reactant: CB/N=C(N)\C(Cl)=C\C
Product: C=[BH-]NC(=[NH2+])/C(Cl)=C/C
Reaction energy: 109 ± 3 kJ/mol
Barrier: 285 ± 3 kJ/mol

Reactant: CB/N=C(N)\C(Cl)=C\C
Product: C/C=C\Cl.CBN=C=N
Reaction energy: 94 ± 3 kJ/mol
Barrier: 352 ± 3 kJ/mol

---

Reactant: C/C=C(/C)P(O)CCC
Product: C/C=C/C.CCCP=O
Reaction energy: 91 ± 3 kJ/mol
Barrier: 265 ± 3 kJ/mol

Reactant: C/C=C(/C)P(O)CCC
Product: C/C=C(/C)P=O.CCC
Reaction energy: 72 ± 3 kJ/mol
Barrier: 288 ± 3 kJ/mol

Reactant: C/C=C(/C)P(O)CCC
Product: C=C/C(C)=P\O.CCC
Reaction energy: 86 ± 3 kJ/mol
Barrier: 310 ± 3 kJ/mol

---

Reactant: CN1CCC=N[C@H](N)[C@H]1N
Product: CNCC/C=N\C(N)C=N
Reaction energy: 47 ± 3 kJ/mol
Barrier: 226 ± 3 kJ/mol

Reactant: CN1CCC=N[C@H](N)[C@H]1N
Product: CN1CC[C@@H]2N[C@H](N)[C@H]1N2
Reaction energy: -40 ± 3 kJ/mol
Barrier: 233 ± 3 kJ/mol

Reactant: CN1CCC=N[C@H](N)[C@H]1N
Product: CN(CCC=N)C(N)C=N
Reaction energy: 51 ± 3 kJ/mol
Barrier: 244 ± 3 kJ/mol

Reactant: CN1CCC=N[C@H](N)[C@H]1N
Product: CN(C=N)CCC/N=C\N
Reaction energy: -21 ± 3 kJ/mol
Barrier: 295 ± 3 kJ/mol

Reactant: CN1CCC=N[C@H](N)[C@H]1N
Product: C=CN(C)[C@H](N)[C@@H](N)N=C
Reaction energy: 59 ± 3 kJ/mol
Barrier: 297 ± 3 kJ/mol

Reactant: CN1CCC=N[C@H](N)[C@H]1N
Product: CNCC/C=N\C(N)=C\N
Reaction energy: 35 ± 3 kJ/mol
Barrier: 297 ± 3 kJ/mol

---

Reactant: FC1(F)S[C@@H]2B[C@@H]2S1
Product: [BH2-]=C1C=[S+]C(F)(F)S1
Reaction energy: -190 ± 2 kJ/mol
Barrier: 17 ± 2 kJ/mol

Reactant: FC1(F)S[C@@H]2B[C@@H]2S1
Product: FC(F)(S)/[S+]=C1[BH-]=C/1
Reaction energy: -101 ± 2 kJ/mol
Barrier: 150 ± 2 kJ/mol

---

Reactant: BC1C2[SH+][B-]2(C)C(=C)N1C
Product: BC1C2S[B-]2(C)C(C)=[N+]1C
Reaction energy: -72 ± 3 kJ/mol
Barrier: 118 ± 3 kJ/mol

---

Reactant: CO[C@H]1CC[CH+][C@@H]1C(C)(C)C
Product: C[O+]1[C@H]2[C@@H]1CC[C@@H]2C(C)(C)C
Reaction energy: -46 ± 2 kJ/mol
Barrier: 15 ± 2 kJ/mol

Reactant: CO[C@H]1CC[CH+][C@@H]1C(C)(C)C
Product: CO[C@H]1CC[CH+][C@@H]1CC(C)C
Reaction energy: -9 ± 2 kJ/mol
Barrier: 114 ± 2 kJ/mol

---

Reactant: CC1(ON)CCO1
Product: C=C(C)ON.C=O
Reaction energy: 79 ± 2 kJ/mol
Barrier: 210 ± 2 kJ/mol

Reactant: CC1(ON)CCO1
Product: C=C.CC(=O)ON
Reaction energy: -21 ± 2 kJ/mol
Barrier: 254 ± 2 kJ/mol

Reactant: CC1(ON)CCO1
Product: C=C1CCO1.NO
Reaction energy: 110 ± 2 kJ/mol
Barrier: 281 ± 2 kJ/mol

Reactant: CC1(ON)CCO1
Product: C=C(CCO)ON
Reaction energy: 2 ± 2 kJ/mol
Barrier: 307 ± 2 kJ/mol